Calculated relative energies of isomers, kcal/mol (gas phase, no zero-point energy; best shapes found; ±0.5 kcal/mol)

NC1CCC=N1 < NC1CC=NC1 < C=C(N)/N=C\C < C/C=N/CC=N < C/C=N\CC=N < C=CNCC=N < C=C/N=C\CN < C=CN1CC1N
0, 4, 14, 17, 19, 22, 25, 36